Isomers, calculated energies in kcal/mol (gas phase, no zero-point energy; best shapes found; from a machine-learned potential, ±0.3 kcal/mol)

isomer,energy
CC1(O)CCCO1,0.0
CC(=O)CCCO,4.1
CC(O)(O)C1CC1,14.5
C/C(O)=C\CCO,15.6

isomer,energy
CC(C)C(C)C=O,0.0
CC(C)=C(C)CO,10.9
CC(C)C1(C)CO1,17.9